Calculated reactions (gas phase, electronic energies; relative to separate molecules; closed-shell steps only)

reactant: CCC(C)(NC)C(C)(O)O
product: CCC(C)(NC)C(C)=O.O
barrier: 47 ± 1 kcal/mol

reactant: CCC(C)(NC)C(C)(O)O
product: C=C(O)C(C)(CC)NC.O
barrier: 68 ± 1 kcal/mol

reactant: CCC(C)(NC)C(C)(O)O
product: CC(=O)O.CCC(C)NC
barrier: 79 ± 1 kcal/mol

reactant: CCC(C)(NC)C(C)(O)O
product: C.CCC(C)(NC)C(=O)O
barrier: 81 ± 1 kcal/mol

reactant: CCC(C)(NC)C(C)(O)O
product: CC/C(C)=N/C.C[C]O.O
barrier: 86 ± 1 kcal/mol

reactant: CC1NCC(F)=C1F
product: C=C/C(F)=C(/F)CN
barrier: 70 ± 1 kcal/mol

reactant: CC1NCC(F)=C1F
product: C/C=N/C/C(F)=C/F
barrier: 76 ± 1 kcal/mol

reactant: CC1NCC(F)=C1F
product: C.Fc1c[nH]cc1F
barrier: 82 ± 1 kcal/mol

reactant: CC1NCC(F)=C1F
product: C=NC(C)/C(F)=C/F
barrier: 82 ± 1 kcal/mol

reactant: CC1NCC(F)=C1F
product: CC1=C=C(F)CN1.F
barrier: 116 ± 2 kcal/mol

reactant: COC(F)=S.C[C@@H]1S[C@@H]1S
product: COC(=S)S[C@H]1S[C@H]1C.F
barrier: 44 ± 1 kcal/mol

reactant: COC(F)=S.C[C@@H]1S[C@@H]1S
product: COC(=S)S[C@H](S)[C@H](C)F
barrier: 59 ± 1 kcal/mol

reactant: CC#CC(C)(CC)OC
product: C=O.CC=C=C(C)CC
barrier: 48 ± 1 kcal/mol

reactant: CC#CC(C)(CC)OC
product: C=C.CC=C=C(C)OC
barrier: 62 ± 1 kcal/mol

reactant: CC#CC(C)(CC)OC
product: C=C(C#CC)CC.CO
barrier: 66 ± 1 kcal/mol

reactant: CC#CC(C)(CC)OC
product: CC#C/C(C)=C/C.CO
barrier: 68 ± 1 kcal/mol

reactant: CC#CC(C)(CC)OC
product: C=C=C=C(C)CC.CO
barrier: 71 ± 1 kcal/mol

reactant: CC#CC(C)(CC)OC
product: C=O.CC#CC(C)CC
barrier: 77 ± 2 kcal/mol